Easiest reactions found, calculated (gas phase, no zero-point energy; products apart, ions in contact)

reaction, barrier, reaction energy (kJ/mol)
NCOC1=CNC(=O)CC1 >> C=N.O=C1CCC(=O)NC1  162 ± 3  48 ± 3
NCOC1=CNC(=O)CC1 >> C=N.O=C1CCC(O)=CN1  202 ± 3  83 ± 3
NCOC1=CNC(=O)CC1 >> NCOC1=CN=C(O)CC1  204 ± 3  40 ± 3
NCOC1=CNC(=O)CC1 >> NCOC1C=[NH+]C([O-])=CC1  286 ± 3  188 ± 3
NCOC1=CNC(=O)CC1 >> N=C/C(=C\CC=O)OCN  344 ± 3  162 ± 3
CN(S)CC(O)=S >> CN(S)CC(=O)S  133 ± 2  -16 ± 2
CN(S)CC(O)=S >> CN1CC(O)(S)S1  181 ± 2  65 ± 2
CN(S)CC(O)=S >> C=C(O)S.CN=S  196 ± 2  176 ± 9
CN(S)CC(O)=S >> C=C(O)S.C=NS  241 ± 2  117 ± 2
OC[C@]1(F)C2=CN[C@@]1(Cl)CC2 >> F[C@]12CO[C@@H]3N[C@@]1(Cl)CC[C@@H]32  79 ± 3  -254 ± 3
OC[C@]1(F)C2=CN[C@@]1(Cl)CC2 >> OC[C@]1(F)[C@]23C=[NH+][C@@]12CC3.[Cl-]  146 ± 3  120 ± 3
C=C1C[C@H](C=O)[C@@]1(F)N=O >> C=C1CC(C=O)[N+]([O-])=C1F  123 ± 3  -112 ± 3
C=C1C[C@H](C=O)[C@@]1(F)N=O >> C#CCC(C=O)/C(F)=N/O  198 ± 3  -26 ± 3
C=C1C[C@H](C=O)[C@@]1(F)N=O >> C=C1C/C(=C\[O-])C1(F)[NH+]=O  199 ± 3  115 ± 9
C=C1C[C@H](C=O)[C@@]1(F)N=O >> C=C(CC=C=O)/C(F)=N/O  238 ± 3  -92 ± 3
C/C=C/C(=O)N(P)C(N)O >> C/C=C/C(O)=N\P.NC=O  93 ± 3  50 ± 3
C/C=C/C(=O)N(P)C(N)O >> C/C=C/C(=O)N(P)C=N.O  255 ± 3  63 ± 3
O=C1CPCN1 >> OC1=NCPC1  203 ± 2  42 ± 2
O=C1CPCN1 >> OC1=CPCN1  288 ± 2  91 ± 2
O=C1CPCN1 >> OC12CP1CN2  344 ± 2  190 ± 2
O=C1CPCN1 >> C=PCC(=N)O  352 ± 2  107 ± 2
O=C1CPCN1 >> CPCN=C=O  416 ± 2  52 ± 2
O=C1CPCN1 >> C=NC(=O)CP  439 ± 2  122 ± 2